Computed reactions, easiest found (gas phase, electronic energies; reactants and products apart; from a machine-learned potential, ±3 kJ/mol)

{"reactant": "C=CC=C.N#CCN=C=N", "reactions_kj_mol": [{"product": "C=CC(C)N(C#N)CC#N", "reaction_energy": -87, "barrier": 116, "type": "addition"}, {"product": "C=CC(C)C(=N)/N=C/C#N", "reaction_energy": -83, "barrier": 138, "type": "addition"}, {"product": "N#CC/N=C1\\CC=CCN1", "reaction_energy": -159, "barrier": 139, "type": "[4+2] cycloaddition"}, {"product": "C=CCCN(C#N)CC#N", "reaction_energy": -82, "barrier": 142, "type": "addition"}, {"product": "C=CC(C)C(=N)/N=C\\C#N", "reaction_energy": -77, "barrier": 155, "type": "addition"}, {"product": "C/C=C\\CN=C=NCC#N", "reaction_energy": -59, "barrier": 178, "type": "addition"}, {"product": "C=C=CCC(=N)CN=C=N", "reaction_energy": 8, "barrier": 193, "type": "addition"}, {"product": "C=C=CC/N=C/CN=C=N", "reaction_energy": 45, "barrier": 228, "type": "addition"}]}

* * *

{"reactant": "N=C=NCCN.NO", "reactions_kj_mol": [{"product": "N=C(NCCN)ON", "reaction_energy": -104, "barrier": 159, "type": "addition"}, {"product": "NCC/N=C(/N)ON", "reaction_energy": -94, "barrier": 164, "type": "addition"}]}

* * *

{"reactant": "CP(C)CN=C=N.Cl", "reactions_kj_mol": [{"product": "CP(C)C/N=C(/N)Cl", "reaction_energy": -86, "barrier": 46, "type": "addition"}]}

* * *

{"reactant": "O=CN/C(O)=C(/O)Cl", "reactions_kj_mol": [{"product": "[O-]C(/[NH+]=C\\O)=C(\\O)Cl", "reaction_energy": 136, "barrier": 150, "type": "[1,5] hydrogen shift"}, {"product": "N=CO.O=C=C(O)Cl", "reaction_energy": 176, "barrier": 167}, {"product": "O=C1N[C@H](O)[C@@]1(O)Cl", "reaction_energy": -8, "barrier": 193}, {"product": "Cl.O=C=C(O)NC=O", "reaction_energy": 147, "barrier": 236, "type": "loss of hydrogen chloride"}, {"product": "O.O=CN=C=C(O)Cl", "reaction_energy": 191, "barrier": 286, "type": "loss of water"}]}